Computed reactions, easiest found (electronic energies, gas phase; reactants and products apart; closed-shell steps only; from a machine-learned potential, ±0.03 eV)

C/N=C(N)/N=C/S

| product | reaction energy (eV) | barrier (eV) | kind |
|---|---|---|---|
| C/N=C(\N)NC=S | -0.36 | 1.26 | [1,3] hydrogen shift |
| C/N=C([NH-])/[NH+]=C/S | 1.44 | 2.17 | [1,3] hydrogen shift |


CCC(C=N)C(=O)ONC

| product | reaction energy (eV) | barrier (eV) | kind |
|---|---|---|---|
| C=N.CCC(C=N)C(=O)O | -0.84 | 1.91 |  |
| CC/C(C=N)=C(\O)ONC | 0.74 | 3.12 | [1,3] hydrogen shift |
| C#N.CCCC(=O)ONC | 0.33 | 4.13 | loss of hydrogen cyanide |


C[C@@]1(N)CCC(=S)[C@H]([SiH3])O1

| product | reaction energy (eV) | barrier (eV) | kind |
|---|---|---|---|
| CC(=N)CCC(=S)C(O)[SiH3] | 0.43 | 2.02 |  |
| CCC(=S)C([SiH3])OC(C)=N | 0.36 | 4.30 |  |


C[C@@H]1C[C@H]1C(=O)C#CCF

| product | reaction energy (eV) | barrier (eV) | kind |
|---|---|---|---|
| C[C@@H]1C[C@H]1C(O)=C=C=CF | 0.81 | 2.61 | [1,5] hydrogen shift |
| C/C=C/C=C(\O)C#CCF | 0.00 | 2.78 |  |
| C=C(C)/C=C(\O)C#CCF | 0.05 | 2.79 |  |
| C#CCF.CC1CC1=C=O | 1.79 | 3.87 |  |


C=NC(=O)Cl.C[C@H](Cl)[C@@H](C)Cl

| product | reaction energy (eV) | barrier (eV) | kind |
|---|---|---|---|
| C[C@@H](Cl)[C@@H](Cl)CC/N=C(\O)Cl | -0.63 | 2.04 | addition |
| C[C@@H](Cl)[C@](C)(Cl)C/N=C(\O)Cl | -0.68 | 2.10 | addition |
| C/N=C(/Cl)OC[C@@H](Cl)[C@H](C)Cl | -0.04 | 2.75 | addition |


C=C=C(C)C1(O)CC1=S

| product | reaction energy (eV) | barrier (eV) | kind |
|---|---|---|---|
| C=C=C(C)C(=O)C(=C)S | -1.42 | 0.31 |  |
| C=C=C(C)C1(O)SC1=C | -0.49 | 0.73 | [1,3] shift of a group |
| C=C1C(=S)CC(O)=C1C | -2.70 | 1.30 | [1,3] shift of a group |
| CC1=C(C)C1(O)C=C=S | -0.28 | 2.00 |  |
| CC#CC.O=C1CC1=S | 1.17 | 2.09 |  |


COC([O-])(/C=C/S(C)(=O)=O)OC

| product | reaction energy (eV) | barrier (eV) | kind |
|---|---|---|---|
| COC(=O)C(C=S(C)(=O)[O-])OC | -0.15 | 0.19 | [1,2] shift of a group |


O=C=C=N/C(O)=C1\CO1

| product | reaction energy (eV) | barrier (eV) | kind |
|---|---|---|---|
| O=C=C1CC(=O)C(O)=N1 | -3.53 | 0.44 | [1,5] shift of a group |
| O=C1C#[N+]C(O)=C([O-])C1 | -1.65 | 0.79 | [1,6] shift of a group |